Lowest calculated barriers found (electronic energies, gas phase; reactants and products apart; closed-shell steps only; from a machine-learned potential)

reaction, reaction energy, barrier (kJ/mol)
C=P.CC(C)C(C)Cl>>CC(C)C(C)CPCl  -164 ± 2  236 ± 9
C=P.CC(C)C(C)Cl>>CC(Cl)C(C)(C)CP  -98 ± 2  254 ± 2
C=P.CC(C)C(C)Cl>>CPC(C)(C)C(C)Cl  -113 ± 2  289 ± 2
C=P.CC(C)C(C)Cl>>CPC(C)(Cl)C(C)C  -113 ± 2  291 ± 2
C[C@H](NO)[C@@H](C)SS>>CC(=N)C(C)SS.O  -119 ± 2  246 ± 2
C[C@H](NO)[C@@H](C)SS>>C=CC(C)NO.SS  112 ± 2  256 ± 2
C[C@H](NO)[C@@H](C)SS>>C.CC(/C=N\O)SS  36 ± 2  376 ± 9
C[C@H](NO)[C@@H](C)SS>>C.CC(/C=N/O)SS  31 ± 2  376 ± 9
C/N=C(\Br)C(=O)O>>C/[NH+]=C(\Br)C(=O)[O-]  76 ± 2  81 ± 2
C/N=C(\Br)C(=O)O>>Br.O=C=O.[C-]#[N+]C  50 ± 2  127 ± 2
C/N=C(\Br)C(=O)O>>O=C(O)Br.[C-]#[N+]C  107 ± 2  200 ± 2
C/N=C(\Br)C(=O)O>>C=NC(Br)=C(O)O  77 ± 2  361 ± 2